Easiest reactions found, calculated (gas phase, no zero-point energy; reactants and products apart; closed-shell steps only; machine-learned potential)

**C=C[C@@]12C[C@@H]1O2.OC1=C2CCB12**

| product | reaction energy (kcal/mol) | barrier (kcal/mol) |
|---|---|---|
| OC#CCCB1C[C@@H]1[C@]12C[C@@H]1O2 | -28.3 ± 0.8 | 10.2 ± 0.8 |
| C(C[C@@]12C[C@@H]1O2)OC1=C2CCB21 | -13.2 ± 0.8 | 58.2 ± 0.9 |

**FC#CC1=C(Br)OCC1**

| product | reaction energy (kcal/mol) | barrier (kcal/mol) |
|---|---|---|
| O=C(Br)C1(C#CF)CC1 | -2.7 ± 0.6 | 48.9 ± 2.1 |

**C=C(C#N)/C=C/CC(=O)O**

| product | reaction energy (kcal/mol) | barrier (kcal/mol) |
|---|---|---|
| N#CC1=C[C@@H]2C[C@]2(O)OC1 | +28.3 ± 0.7 | 69.6 ± 0.7 |
| C=C(C#N)/C=C/C.O=C=O | -7.0 ± 0.7 | 77.1 ± 0.7 |
| C=C(C#N)C1CCC(=O)O1 | -4.8 ± 0.7 | 81.9 ± 0.7 |
| OC12CC=CC(=C=N1)CO2 | +128.6 ± 2.1 | 131.7 ± 0.7 |

**C=C(/C=C/CF)CF**

| product | reaction energy (kcal/mol) | barrier (kcal/mol) |
|---|---|---|
| FCC1=CC(CF)C1 | +9.0 ± 0.6 | 44.4 ± 0.6 |
| C=C(CF)[C@@H]1C[C@H]1F | +10.8 ± 0.6 | 70.2 ± 2.1 |
| C/C(=C\C=C\F)CF | -2.6 ± 0.6 | 71.1 ± 0.6 |
| C/C(=C\C=C/F)CF | -3.1 ± 0.6 | 74.1 ± 0.6 |
| C=C=CC(=C)CF.F | +22.2 ± 0.6 | 75.1 ± 0.6 |
| CC(=C/F)/C=C/CF | -3.1 ± 0.6 | 75.2 ± 0.6 |
| C=CC=C(CF)CF | +0.4 ± 0.6 | 80.3 ± 0.6 |
| CC(/C=C/CF)=C\F | -3.3 ± 0.6 | 90.1 ± 0.6 |
| C/C(=C/C=C\F)CF | -2.2 ± 0.6 | 91.1 ± 0.6 |

**C#CC(=C)/C=N\C(=C)O**

| product | reaction energy (kcal/mol) | barrier (kcal/mol) |
|---|---|---|
| C#CC1=CN=C(O)CC1 | -37.0 ± 0.6 | 20.8 ± 0.6 |

**N=CC1(Cl)CS1**

| product | reaction energy (kcal/mol) | barrier (kcal/mol) |
|---|---|---|
| C=[S+][C-](Cl)C=N | +27.2 ± 0.4 | 49.2 ± 0.4 |
| N=CC(=S)CCl | -2.8 ± 0.4 | 49.9 ± 0.4 |
| N=C=C(Cl)CS | +10.5 ± 0.4 | 51.7 ± 0.4 |
| N=C[C-]1C[S+]1Cl | +36.3 ± 0.5 | 54.9 ± 2.0 |
| C=C(Cl)SC=N | +1.8 ± 0.4 | 65.0 ± 2.0 |
| C#N.Cl[C-]1C[SH+]1 | +66.6 ± 0.4 | 66.1 ± 0.4 |
| SCC1(Cl)C=N1 | +20.6 ± 0.4 | 67.8 ± 2.1 |

**C=C(/C=C\C#N)CO**

| product | reaction energy (kcal/mol) | barrier (kcal/mol) |
|---|---|---|
| N#CC1C=C(CO)C1 | +10.7 ± 0.6 | 47.4 ± 0.6 |
| C=C=CCC#N.C=O | +36.2 ± 0.6 | 62.7 ± 0.6 |
| C=C1COC1CC#N | +13.7 ± 0.6 | 71.9 ± 0.6 |
| C=C1COC(C#N)C1 | -2.3 ± 0.6 | 79.8 ± 0.6 |
| N=C1C=C/C(=C\O)C1 | -7.2 ± 0.6 | 93.7 ± 0.6 |

**C=C(/C=C\B(O)O)c1ccco1**

| product | reaction energy (kcal/mol) | barrier (kcal/mol) |
|---|---|---|
| C=C1C=CB(O)O[C@@H]2C=CO[C@@H]12 | +10.4 ± 0.8 | 66.5 ± 0.8 |